Computed activation energies (electronic energies, gas phase; relative to separate molecules; closed-shell steps only; from a machine-learned potential)

Start: ClP[C@@]12C[C@@H]1C2.NC#CCON

| product | barrier (kcal/mol) | kind |
|---|---|---|
| NOC/C(=[C-]/[NH3+])[C@@]12C[C@]1(PCl)C2 | 56.2 ± 0.9 | addition |


Start: C1=CCOCC=1

| product | barrier (kcal/mol) | kind |
|---|---|---|
| C#CC=C.C=O | 30.3 ± 0.4 | retro-[4+2] cycloaddition |
| C1#CCOC=C1.[H][H] | 81.0 ± 0.3 | loss of hydrogen |


Start: CC(=S)/N=C/Br.NC1(CS)CN1

| product | barrier (kcal/mol) | kind |
|---|---|---|
| C/C([S-])=N/[C@H](Br)[NH2+][C@]1(CS)CN1 | 6.4 ± 0.8 | addition |
| C/C(=N/CBr)SSCC1(N)CN1 | 30.2 ± 0.9 | addition |


Start: CCC(=S)C(=O)CS

| product | barrier (kcal/mol) | kind |
|---|---|---|
| CCC1(S)SCC1=O | 34.4 ± 0.6 |  |
| CCC(=S)C1(O)CS1 | 39.8 ± 2.1 |  |
| CCC1SSCC1=O | 43.9 ± 0.6 |  |
| C=S.CCC(S)=C=O | 45.3 ± 0.6 |  |
| C/C=C(\S)C(=O)CS | 62.4 ± 0.6 | [1,3] hydrogen shift |
| C=S.CCC(=S)C=O | 114.1 ± 0.6 |  |